Calculated reaction energies (gas phase, electronic energies; relative to separate molecules; products apart, ions in contact; closed-shell steps only; ±0.7 kcal/mol)

From C[Si](C)(C)O/C=C\CC(=O)O

| product | reaction energy (kcal/mol) | kind |
|---|---|---|
| C[Si](C)(C)OC1CCC(=O)O1 | -13.5 |  |
| C/C=C\O[Si](C)(C)C.O=C=O | -5.2 | loss of carbon dioxide |
| C[Si](C)(C)O[C@@H]1C=C[C@@H](O)O1 | 15.8 |  |
| C[Si](C)(C)OC1CC=C(O)O1 | 12.4 |  |


From CNSCC(C=S)CPBr

| product | reaction energy (kcal/mol) | kind |
|---|---|---|
| CNSCC1CSP(Br)C1 | -39.7 |  |
| C=PBr.CNSC/C=C/S | 20.3 |  |
| C=C(C=S)CPBr.CNS | 16.0 |  |
| Br.CNSCC(C=P)C=S | 38.0 | loss of hydrogen bromide |


From C[Si](C)(Cl)CCl.N/N=C1\CCO1

| product | reaction energy (kcal/mol) | kind |
|---|---|---|
| C[Si](C)(CCl)[O+]1CC/C1=N\N.[Cl-] | 26.2 | substitution at silicon |


From C[C@@H](Cl)[C@@H]1NOO1

| product | reaction energy (kcal/mol) | kind |
|---|---|---|
| C[C@@H](Cl)[C@@H]([O-])[NH+]=O | -30.9 | ring opening |
| CC(Cl)C=O.N=O | -39.8 | retro-[2+2] cycloaddition |


From CC[C@@](C)(N)[C@@H](F)NS

| product | reaction energy (kcal/mol) | kind |
|---|---|---|
| CCC(C)([NH3+])[C-](F)NS | 69.8 | [1,3] hydrogen shift |
| C/C=C(\C)C(F)NS.N | 16.2 | loss of ammonia |
| C=C(CC)C(F)NS.N | 18.0 | loss of ammonia |
| CC.CC(=N)/C=N/S.F | 26.7 |  |
| CCC(C)N.F/C=N/S | 24.9 |  |
| CCC(C)=N.FCNS | 19.4 |  |
| CC[C@@H](F)[C@@](C)(N)NS | 3.1 |  |


From C[Si](C)(C)O/C=C/C=O

| product | reaction energy (kcal/mol) | kind |
|---|---|---|
| C[Si](C)(C)C(C=O)C=O | 18.1 | [1,3] shift of a group |
| C[SiH](C)C.O=C=CC=O | 47.3 |  |
| C[Si](C)(C)OC=C=CO | 29.6 | [1,3] hydrogen shift |
| C=[Si](C)C.O=CCC=O | 77.8 |  |


From CP(C)/C=C/O[Si](C)(C)C

| product | reaction energy (kcal/mol) | kind |
|---|---|---|
| CP(C)C=C=O.C[SiH](C)C | 44.2 |  |
| C=[Si](C)C.CP(C)CC=O | 71.2 |  |
| C#CP(C)C.C[Si](C)(C)O | 27.3 |  |
| CP(C)C1CO[Si](C)(C)C1 | -8.2 |  |


From C=NC1C2=C[N+]21[BH2-]C(=S)Cl

| product | reaction energy (kcal/mol) | kind |
|---|---|---|
| C#C/[N+]([BH2-]C(=S)Cl)=C\N=C | -50.3 |  |
| C=NC1=C=CN1[BH2-]C(=[SH+])Cl | 27.4 |  |